Calculated reactions, lowest barriers found (gas phase, no zero-point energy; relative to separate molecules; products apart, ions in contact; closed-shell steps only)

reaction, reaction energy, barrier (kJ/mol)
C=C1[C@@H](O)[C@H](C)C[C@@]1(S)C=S >> C[C@@H]1C[C@@]23CSC[C@@]2(S3)[C@H]1O  -70 ± 3  194 ± 9
C=C1[C@@H](O)[C@H](C)C[C@@]1(S)C=S >> CC1=C(SC=S)C[C@@H](C)[C@@H]1O  -38 ± 3  227 ± 3
C=C1[C@@H](O)[C@H](C)C[C@@]1(S)C=S >> C=C[C@@H](O)[C@H](C)CC(=S)C=S  55 ± 3  307 ± 9
C=C1[C@@H](O)[C@H](C)C[C@@]1(S)C=S >> C=C(C(=S)C=S)C(O)C(C)C  54 ± 3  319 ± 3
C=CCC(F)(Cl)NC >> C=CC/C(F)=N/C.Cl  44 ± 2  84 ± 2
C=CCC(F)(Cl)NC >> C=CC/C(Cl)=N/C.F  37 ± 2  176 ± 2
C=CCC(F)(Cl)NC >> C=CC/C(Cl)=N\C.F  58 ± 2  201 ± 2
C=CCC(F)(Cl)NC >> C/N=C(\F)Cl.C=CC  93 ± 2  246 ± 2
C1=CC2=CN2C1.OC1=CC12CC2 >> O=C1[C@@H]([C@H]2[C@@H]3C=CCN23)C12CC2  -444 ± 4  15 ± 4
C1=CC2=CN2C1.OC1=CC12CC2 >> O=C1[C@@H]([C@H]2CCN3C=C23)C12CC2  -232 ± 4  110 ± 4
C1=CC2=CN2C1.OC1=CC12CC2 >> C1=C2CC(OC3=CC34CC4)CN12  -89 ± 4  198 ± 4
C=CC(C)(B/N=N/CC)SC >> C/C=C(\C)B/N=N/CC.C=S  99 ± 3  173 ± 3
C=CC(C)(B/N=N/CC)SC >> C=CC(=C)B/N=N/CC.CS  87 ± 3  227 ± 9
CCO[C@@H]1O[C@@H]1OC(C)C >> CCOC(=O)COC(C)C  -156 ± 2  185 ± 2
CCO[C@@H]1O[C@@H]1OC(C)C >> CCOCC(=O)OC(C)C  -154 ± 2  193 ± 2
CCO[C@@H]1O[C@@H]1OC(C)C >> C=C.CC(C)O[C@H]1O[C@H]1O  53 ± 2  283 ± 2
CC1=C(F)OC(C)O1 >> CC(=O)[C@@]1(F)O[C@H]1C  -5 ± 2  196 ± 9
CC1=C(F)OC(C)O1 >> C=COC(F)C(C)=O  -8 ± 2  315 ± 2
CCC(C)ONS >> CCC(C)O.N=S  -5 ± 9  157 ± 2
CCC(C)ONS >> CCC(C)O[SH]=N  -26 ± 2  176 ± 9
CCC(C)ONS >> CCC(C)[O-].N=[SH+]  173 ± 9  178 ± 9
CCC(C)ONS >> C/C=C/C.ONS  80 ± 2  279 ± 2
C/C(Cl)=C1/[C]O1.NN(F)F >> C/C(Cl)=C(\O)[C]NN(F)F  -189 ± 3  85 ± 3
O=C(Cl)CF.O=CC(=S)CCl >> O=C/C(=C\Cl)SC(O)(Cl)CF  -15 ± 3  139 ± 3
O=C(Cl)CF.O=CC(=S)CCl >> O=CC(S)(CCl)O/C(Cl)=C/F  47 ± 3  148 ± 3
O=C(Cl)CF.O=CC(=S)CCl >> OC(O/C(Cl)=C/F)C(=S)CCl  35 ± 3  164 ± 3
O=C(Cl)CF.O=CC(=S)CCl >> O=C/C(=C/Cl)SOC(Cl)CF  46 ± 3  188 ± 3
O=C(Cl)CF.O=CC(=S)CCl >> FCC1(Cl)OC2[C-](CCl)[S+]2O1  152 ± 3  196 ± 4
C/C=C(\CC(C)(C)F)N(C)N >> C/C=C(\C=C(C)C)N(C)N.F  61 ± 3  238 ± 3
C/C=C(\CC(C)(C)F)N(C)N >> C=C(C)C/C(=C\C)N(C)N.F  75 ± 3  241 ± 3
C#C/C(O)=C(\CC)C(C)S >> C=C=C(O)[C@@]1(CC)S[C@H]1C  -17 ± 3  223 ± 3
C#C/C(O)=C(\CC)C(C)S >> C#CC(=O)[C@@H](CC)[C@H](C)S  -20 ± 3  276 ± 3
C#C/C(O)=C(\CC)C(C)S >> C.C#CC(=O)/C(=C\S)CC  44 ± 3  298 ± 3
C#C/C(O)=C(\CC)C(C)S >> C.C#C/C(O)=C(/C=S)CC  36 ± 3  343 ± 3
C#C/C(O)=C(\CC)C(C)S >> C=C(C(O)=C=CC)C(C)S  -1 ± 3  345 ± 3
FC1=C=[PH]=C1Cl >> FC1=CP=C1Cl  -124 ± 2  130 ± 2
FC1=C=[PH]=C1Cl >> F/C(C#P)=C\Cl  -226 ± 2  157 ± 2
FC1=C=[PH]=C1Cl >> FC1(Cl)C2=[PH]=C21  48 ± 2  213 ± 2
FC1=C=[PH]=C1Cl >> F[C@@H]1C2=P[C@]21Cl  -44 ± 2  327 ± 9